Isomers by computed energy, kcal/mol (electronic energies, gas phase; best shapes found; from a machine-learned potential)

| isomer | energy |
|---|---|
| C/C=C\O[SiH](CC)OC | 0.0 |
| CO[Si@@H]1CC[C@H](O)[C@@H]1C | 16.7 ± 0.6 |
| CC[Si@@H](OC)[C@@H](C)C=O | 18.1 ± 0.6 |
| CC[SiH](OC)/C(C)=C\O | 24.7 ± 0.6 |

| isomer | energy |
|---|---|
| CC(=O)CCC(N)=O | 0.0 |
| CC1(O)CCC(O)=N1 | 8.6 ± 0.6 |
| CC1(O)CCC(=N)O1 | 11.8 ± 0.6 |
| CCC(=N)OC(C)=O | 12.1 ± 0.6 |
| CC(=O)CCC(=N)O | 13.2 ± 0.6 |
| CC1=CCC(N)(O)O1 | 20.3 ± 0.6 |
| C/C(O)=C/CC(=N)O | 22.2 ± 0.6 |
| CC1(O)CC=C(O)N1 | 23.5 ± 0.6 |

| isomer | energy |
|---|---|
| C#CC1N=C1O | 0.0 |
| C#C/C=C1\NO1 | 32.7 ± 0.4 |
| C#C[C@@H]1[C@H]2ON12 | 49.0 ± 0.4 |

| isomer | energy |
|---|---|
| C=CC1(C)OC(OC)=NS1 | 0.0 |
| C=C(S/N=C/OC)C(C)=O | 4.7 ± 2.1 |
| C=C/C(C)=[O+]\C(=N/[S-])OC | 52.7 ± 2.1 |
| C=C=C(C)OC(N=S)OC | 64.0 ± 2.1 |

| isomer | energy |
|---|---|
| C1CC2=C(C1)[SiH2]CCO2 | 0.0 |
| C=C[SiH2]C1CCCC1=O | 3.1 ± 0.6 |
| C=C1[SiH2]CCO/C1=C/C | 23.2 ± 0.6 |
| C1C[SiH2][C@@]23CC[C@@H]2[C@H]3O1 | 37.1 ± 0.6 |

| isomer | energy |
|---|---|
| CNC(C=O)CCl | 0.0 |
| CN/C(=C\Cl)CO | 5.1 ± 0.5 |
| CN[C@@H]1CO[C@H]1Cl | 16.3 ± 0.5 |

| isomer | energy |
|---|---|
| C/C(F)=C/C1=NCCC1 | 0.0 |
| C=C(F)/C=C1/CCCN1 | 5.5 ± 0.6 |
| CC(F)=C=C1CCCN1 | 24.4 ± 0.6 |
| C=NC(/C=C(/C)F)=C\C | 24.9 ± 0.6 |
| C=CC(/C=C(/C)F)N=C | 30.4 ± 0.6 |
| C=NC1(/C=C(/C)F)CC1 | 36.5 ± 0.6 |

| isomer | energy |
|---|---|
| C=C=CC#COC(=O)CC | 0.0 |
| C#CC=C=COC1(O)CC1 | 27.8 ± 0.4 |
| C=C=CC#COC1(O)CC1 | 33.2 ± 0.4 |
| C=C=C[C@@H]1[C]O[C@@]2(O)C[C@@H]12 | 36.7 ± 0.4 |

| isomer | energy |
|---|---|
| C[C@]12C=C[C@@H](CO)[C@H]1N=N2 | 0.0 |
| C#CC(/C=C(/C)N=N)CO | 28.1 ± 0.7 |
| C#C[C@@H](CO)[C@H]1NN=C1C | 30.6 ± 0.7 |
| CC1=CNN1C=C=CCO | 45.6 ± 0.7 |
| C#C[C@@H](CO)C1=[NH+][N-][C@H]1C | 59.3 ± 0.7 |

| isomer | energy |
|---|---|
| CC[C@@H]1C[C@@H]2NCC[C@@]1(Cl)S2 | 0.0 |
| C=C[C@@]1(Cl)S[C@@H](N)C[C@H]1CC | 6.8 ± 0.8 |
| C=C[C@](S)(Cl)[C@H](CC)CC=N | 24.9 ± 0.8 |